Loss of water, calculated barrier (gas phase, electronic energies; closed-shell steps only; ±0.03 eV)

barrier in eV
CNC(N)N(C)O>>C/N=C(/N)NC.O  3.02
CC(O)CO/C=C(\N)O>>C=CCO/C=C(\N)O.O  3.15
CC[C@@H]1[C@@H](O)N(SC)C1(C)C>>CCC1=CN(SC)C1(C)C.O  2.83
CC1(O)C=NCCN1>>CC1=NCCN=C1.O  2.17
NCCC(O)(Cl)CO>>NCC/C(Cl)=C\O.O  3.64
C=C(O)[C@@]1(N)CCC[C@]1(C)O>>C#C[C@@]1(N)CCC[C@]1(C)O.O  3.68